Easiest reactions found, calculated (gas phase, no zero-point energy; reactants and products apart; closed-shell steps only)

Start: C=C(N)C(S)=C(N)N
→ C/C(N)=C(/S)C(=N)N: activation energy 19 ± 1 kcal/mol, energy change -7 ± 1 kcal/mol
→ NC1=C(S)C(N)(N)C1: activation energy 41 ± 1 kcal/mol, energy change 12 ± 1 kcal/mol

Start: COC1CSCOC1=O
→ C=O.OC1=CCSCO1: activation energy 64 ± 1 kcal/mol, energy change 25 ± 1 kcal/mol
→ CO.O=C1C=CSCO1: activation energy 68 ± 1 kcal/mol, energy change 10 ± 1 kcal/mol
→ COC(C=O)CSC=O: activation energy 69 ± 1 kcal/mol, energy change 10 ± 1 kcal/mol
→ COC(=C=O)CSCO: activation energy 73 ± 1 kcal/mol, energy change 36 ± 1 kcal/mol
→ C=C(OC)C(=O)OCS: activation energy 75 ± 1 kcal/mol, energy change 7 ± 1 kcal/mol
→ COCC1SCOC1=O: activation energy 84 ± 1 kcal/mol, energy change -4 ± 1 kcal/mol
→ COC1CSCO1.[C-]#[O+]: activation energy 84 ± 1 kcal/mol, energy change 9 ± 1 kcal/mol

Start: CCPOC1=CN1
→ CCPNC=C=O: activation energy 33 ± 1 kcal/mol, energy change -53 ± 1 kcal/mol
→ CC=P.O=C1CN1: activation energy 34 ± 1 kcal/mol, energy change -15 ± 1 kcal/mol

Start: NOC1=CCC1Cl
→ C=C/C(=C/Cl)ON: activation energy 35 ± 1 kcal/mol, energy change -3 ± 1 kcal/mol

Start: C[C@@H](C[C@H](C)N)[Si@H](O)CO
→ CC[C@@H](C[C@H](C)N)[SiH](O)O: activation energy 65 ± 1 kcal/mol, energy change -49 ± 1 kcal/mol
→ C/C=C/[C@H](C)[Si@H](O)CO.N: activation energy 72 ± 1 kcal/mol, energy change 13 ± 1 kcal/mol
→ C=CC[C@H](C)[Si@H](O)CO.N: activation energy 75 ± 1 kcal/mol, energy change 15 ± 1 kcal/mol
→ C.C[C@@H](CC=N)[Si@H](O)CO: activation energy 87 ± 2 kcal/mol, energy change 11 ± 1 kcal/mol
→ C.C[C@H](N)/C=C/[Si@H](O)CO: activation energy 90 ± 2 kcal/mol, energy change 17 ± 1 kcal/mol
→ CC(C)[SiH](O)CO.CC=N: activation energy 103 ± 1 kcal/mol, energy change 17 ± 1 kcal/mol

Start: C/C(O)=C(/C)F.Cn1oc(N)nc1=S
→ CC(=O)[C@](C)(F)[C@@]1(N)NC(=S)N(C)O1: activation energy 28 ± 1 kcal/mol, energy change -22 ± 1 kcal/mol
→ C/C(F)=C(/C)O/C(N)=N\C(=S)N(C)O: activation energy 56 ± 1 kcal/mol, energy change -3 ± 1 kcal/mol

Start: C/C=N/CC=C(O)O
→ C/C=N/CC=C=O.O: activation energy 53 ± 1 kcal/mol, energy change 18 ± 1 kcal/mol
→ C=CC(O)O.CC#N: activation energy 58 ± 1 kcal/mol, energy change 8 ± 1 kcal/mol

Start: C=CC(S)OCC(=O)CF
→ C=C[C@H]1OC[C@](O)(CF)S1: activation energy 36 ± 1 kcal/mol, energy change -11 ± 1 kcal/mol
→ C=CC=S.O=C(CO)CF: activation energy 41 ± 1 kcal/mol, energy change 8 ± 1 kcal/mol
→ C=C[C@H]1OC[C@@](O)(CF)S1: activation energy 41 ± 1 kcal/mol, energy change -10 ± 1 kcal/mol
→ C=C(O)CF.C=CC(=O)S: activation energy 56 ± 1 kcal/mol, energy change 1 ± 1 kcal/mol
→ O=C(CF)COC1CCS1: activation energy 57 ± 2 kcal/mol, energy change -5 ± 1 kcal/mol
→ F/C=C1\COC(S)CCO1: activation energy 58 ± 1 kcal/mol, energy change 2 ± 1 kcal/mol
→ C=CC=S.C=O.O=CCF: activation energy 73 ± 1 kcal/mol, energy change 34 ± 1 kcal/mol